Calculated reaction energies (electronic energies, gas phase; products apart; closed-shell steps only; from a machine-learned potential, ±0.6 kcal/mol)

NNC#CC(O)SBr
1. NNC#CC=O.SBr; energy change 13.0 kcal/mol
2. N=C=C=CO.NSBr; energy change -9.4 kcal/mol
3. NN=C=C=CSBr.O; energy change 6.3 kcal/mol
4. C#CNN.O=CSBr; energy change 10.9 kcal/mol
5. NNC(O)=C=CSBr; energy change -10.9 kcal/mol

* * *

C=C(O)PCC(C)CC
1. C=C(C)CC.CC(O)=P; energy change 18.0 kcal/mol
2. CCC(C)C/P=C(/C)O; energy change -5.0 kcal/mol
3. CCC(C)CPC(C)=O; energy change -11.7 kcal/mol
4. C=C=PCC(C)CC.O; energy change 22.4 kcal/mol
5. C=C(C)CC.C=C(O)P; energy change 24.8 kcal/mol
6. C=C=O.CCC(C)CP; energy change 17.7 kcal/mol
7. CC[C@@]1(C)CP[C@@]1(C)O; energy change -3.1 kcal/mol

* * *

CC1(C#CN)CCN1
1. CC(=C=C=N)CCN; energy change -8.6 kcal/mol
2. CC12[C-]=C(N)[NH+]1CC2; energy change 46.0 kcal/mol
3. C=C(C)C#CN.C=N; energy change 13.6 kcal/mol
4. C=C.CC(=N)C#CN; energy change 8.1 kcal/mol
5. C#CN.CC1=NCC1; energy change 18.7 kcal/mol
6. CC12CCN1/C2=C/N; energy change 3.9 kcal/mol

* * *

CC/C(Br)=C1/CN1
1. CCC1(Br)CC1=N; energy change -6.2 kcal/mol
2. CCC(Br)=C=NC; energy change -11.0 kcal/mol
3. C/C=C(\Br)[C-]1C[NH2+]1; energy change 37.1 kcal/mol
4. Br.CC=C=C1CN1; energy change 33.0 kcal/mol
5. CC[C@@]1(Br)[C@@H]2CN21; energy change 2.7 kcal/mol
6. CCC#CNCBr; energy change -3.4 kcal/mol
7. C.C=C(Br)C1=NC1; energy change 16.1 kcal/mol

* * *

C[Si](C)(C)NC(=O)O
1. C[Si](C)(C)OC(=N)O; energy change 9.7 kcal/mol
2. C[Si](C)(C)N.O=C=O; energy change 5.8 kcal/mol
3. C[Si](C)(C)N=C(O)O; energy change 21.1 kcal/mol
4. C[Si](C)(C)N=C=O.O; energy change 12.8 kcal/mol
5. C.C[Si](C)=NC(=O)O; energy change 52.4 kcal/mol

* * *

CC1(/C(C#N)=N/Cl)CC1
1. C=C/C(C)=C(/C#N)NCl; energy change -1.5 kcal/mol
2. CC1(C#N)CC1.N#CCl; energy change -6.9 kcal/mol
3. C=C1CC1.N=C=C=NCl; energy change 83.2 kcal/mol
4. C[C@@]12C[C@@H]1C(=N)/C2=N\Cl; energy change 18.6 kcal/mol